[R]CO with formic acid (addition): calculated barriers against R (electronic energies, gas phase; relative to separate molecules; lowest routes found; ±0.015 eV)

R = isopropenyl: C=C(C)CO.O=CO → C=C(C)COC(O)O

| R | barrier relative to R = H (eV) | reaction energy (eV) |
|---|---|---|
| silyl | -0.06 | -0.16 |
| methylsulfonyl | -0.05 | 0.10 |
| fluoro | -0.05 | -0.16 |
| trimethylsilyl | -0.02 | -0.16 |
| H | 0.00 | -0.12 |
| methoxy | 0.02 | 0.02 |
| ethyl | 0.02 | -0.12 |
| methyl | 0.03 | -0.12 |
| isopropenyl | 0.03 | -0.07 |
| propynyl | 0.05 | -0.10 |
| dimethylphosphino | 0.05 | -0.12 |
| chloromethyl | 0.05 | -0.02 |
| hydroxymethyl | 0.09 | -0.08 |
| chloro | 0.14 | -0.06 |
| hydroxy | 0.16 | -0.02 |
| carboxy | 0.20 | 0.00 |
(R = H: 1.59 eV)